Calculated reaction energies (electronic energies, gas phase; reactants and products apart; closed-shell steps only)

CO[C@@]1(N)C[C@:1](N)([OH:2])[O:3]1>>COC(N)(C[C:1](N)=[O:2])[OH:3]
broken C1–O3, O2–H4; formed O3–H4
ΔE = -25.6 ± 0.6 kcal/mol

CO[C@@:1]1(N)[CH2:2][C@:3](N)(O)[O:4]1>>CO[C:1](N)=[CH2:2].N[C:3](O)=[O:4]
broken C1–O4, C2–C3
ΔE = -9.2 ± 0.6 kcal/mol

CO[C@:1]1(N)[CH2:2][C@@:3](N)(O)[O:4]1>>CO[C:1](N)=[O:4].N[C:3](O)=[CH2:2]
broken C1–C2, C3–O4
ΔE = -8.3 ± 0.6 kcal/mol

CO[C@@]1(N)C[C@:1]([NH2:2])([OH:3])O1>>COC1(N)C[C:1](=[O:3])O1.[NH3:2]
broken C1–N2, O3–H4; formed N2–H4
ΔE = 0.8 ± 0.6 kcal/mol

C[SiH]1C[NH:1]C1.FC1=C[CH2:2][BH:3][CH2:4]1>>C[SiH]1C[NH+:1]([BH2-:3]/[CH:4]=C(/F)C=[CH2:2])C1
broken C2–B3, C4–H5; formed N1–B3, B3–H5
ΔE = -17.5 ± 0.8 kcal/mol

CC/C(=C(/Cl)CO)[CH:1]([NH2:2])[NH2:3]>>CC/C(=C(/Cl)CO)[CH:1]=[NH:3].[NH3:2]
broken C1–N2, N3–H4; formed N2–H4
ΔE = 13.9 ± 0.7 kcal/mol

CC/[C:1](C(N)[NH2:3])=[C:2](/Cl)CO>>CC[C@@:1]1([C@H:2](Cl)CO)[C@@H](N)[NH:3]1
broken N3–H4; formed C1–N3, C2–H4
ΔE = 7.8 ± 0.7 kcal/mol

CC/[C:1](C(N)N)=[C:2](/Cl)C[OH:3]>>CC[C@@H:1](C(N)N)[C@@:2]1(Cl)C[O:3]1
broken O3–H4; formed C1–H4, C2–O3
ΔE = 9.5 ± 0.7 kcal/mol

CC/[C:1](C(N)[NH2:3])=[C:2](/Cl)CO>>CC[C@:1]1([C@@H:2](Cl)CO)[C@@H](N)[NH:3]1
broken N3–H4; formed C1–N3, C2–H4
ΔE = 7.5 ± 0.7 kcal/mol

NC(N)/C(=C(\Cl)[CH2:3]O)[CH2:2][CH3:1]>>NC(N)C(/C(Cl)=[CH:3]/O)=[CH2:2].[CH4:1]
broken C1–C2, C3–H4; formed C1–H4
ΔE = 14.8 ± 0.7 kcal/mol

C=C(C(C)N=[S:2])[NH:1]C>>C=C(C(C)N=[SH+:2])[N-:1]C
broken N1–H3; formed S2–H3
ΔE = 33.0 ± 2.1 kcal/mol

C=C(C(C)[N:2]=[S:3])[NH:1]C>>C=C1C(C)[NH:2][S:3][N:1]1C
broken N1–H4; formed N1–S3, N2–H4
ΔE = -15.6 ± 2.1 kcal/mol

C=C(C(C)[N:2]=S)[NH:1]C>>C=C(C(C)[NH+:2]=S)[N-:1]C
broken N1–H3; formed N2–H3
ΔE = 15.8 ± 2.1 kcal/mol

C=C(NC)[CH:1](C)N=[S:2]>>C=C(NC)/[C:1](C)=N/[SH:2]
broken C1–H3; formed S2–H3
ΔE = -20.9 ± 2.1 kcal/mol

CC/C(N=[C:2]=O)=[CH:1]/[SiH3]>>CCC1=N[C:2](=O)[CH:1]1[SiH3]
formed C1–C2
ΔE = 16.3 ± 0.6 kcal/mol

CC/C(=C/[SiH3:1])N=[C:2]=[O:3]>>CCC1=C[SiH2:1][O:3][CH:2]=N1
broken Si1–H4; formed Si1–O3, C2–H4
ΔE = -26.0 ± 0.6 kcal/mol

C[CH2:1]/C(N=[C:3]=O)=[CH:2]/[SiH3]>>C[C@@H:1]1/C(=N\[CH:3]=O)[C@H:2]1[SiH3]
broken C1–H4; formed C1–C2, C3–H4
ΔE = 37.6 ± 0.6 kcal/mol

CC/C(=C/[SiH3:1])N=[C:2]=[O:3]>>CCC1=C[SiH2:1][C:2]([OH:3])=N1
broken Si1–H4; formed Si1–C2, O3–H4
ΔE = 0.0 ± 0.6 kcal/mol

O=[C:3]=N/C(C[CH3:1])=[CH:2]\[SiH3]>>O=[C:3]1N=C([CH2:2][SiH3])C[CH2:1]1
broken C1–H4; formed C1–C3, C2–H4
ΔE = -8.6 ± 0.6 kcal/mol

CC1=C(N)[C:1](=[O:2])C(C)(C)[NH:3]C1>>CC1=C(N)[C:1]2([OH:2])C(C)(C)[N:3]2C1
broken N3–H4; formed C1–N3, O2–H4
ΔE = 25.4 ± 0.8 kcal/mol

CC1(C)NC[C:1](C)=C([NH2:2])C1=O>>CC1(C)NC[CH:1](C)C(=[NH:2])C1=O
broken N2–H3; formed C1–H3
ΔE = 7.4 ± 0.8 kcal/mol

CC1=C(N)C(=O)[C:1](C)([CH3:2])[NH:3]C1>>C/C(C[NH2:3])=C(\N)C(=O)[C:1](C)=[CH2:2]
broken C1–N3, C2–H4; formed N3–H4
ΔE = 23.6 ± 0.8 kcal/mol

CC1=[C:1]([NH2:2])[C:3](=[O:4])C(C)(C)NC1>>CC(CNC(C)(C)[C:3][OH:4])=[C:1]=[NH:2]
broken C1–C3, N2–H5; formed O4–H5
ΔE = 87.1 ± 0.8 kcal/mol

CC[C:1](Cl)([NH2:2])[Cl:3]>>CC[C:1](Cl)=[NH:2].[ClH:3]
broken C1–Cl3, N2–H4; formed Cl3–H4
ΔE = 9.0 ± 0.4 kcal/mol

C[CH2:1][C:2](Cl)([NH2:3])[Cl:4]>>C/[CH:1]=[C:2](/Cl)[NH2:3].[ClH:4]
broken C1–H5, C2–Cl4, N3–H6; formed N3–H5, Cl4–H6
ΔE = 17.3 ± 0.4 kcal/mol

C[CH2:1][C:2](Cl)(Cl)[NH2:3]>>C[CH:1]([CH:2](Cl)Cl)[NH2:3]
broken C1–H4, C2–N3; formed C1–N3, C2–H4
ΔE = 3.1 ± 0.4 kcal/mol

CC/C(N)=C/C([OH:1])=[S:2]>>CC/C(N)=C/C(=[O:1])[SH:2]
broken O1–H3; formed S2–H3
ΔE = -0.6 ± 0.6 kcal/mol

CC/C(=C/[C:2](=S)[OH:3])[NH2:1]>>CCC(C=[C:2]=S)=[NH:1].[OH2:3]
broken N1–H4, C2–O3; formed O3–H4
ΔE = 38.2 ± 0.6 kcal/mol

CC/C([NH2:1])=[CH:2]/C([OH:3])=[S:4]>>CCC(=[NH:1])[CH2:2]C(=[O:3])[SH:4]
broken N1–H5, O3–H6; formed C2–H6, S4–H5
ΔE = 9.2 ± 0.6 kcal/mol

N/[C:2](=C\C(O)=[S:3])C[CH3:1]>>N[C:2]1(/C=C(/O)[SH:3])C[CH2:1]1
broken C1–H4; formed C1–C2, S3–H4
ΔE = 40.9 ± 0.6 kcal/mol